Calculated reactions, lowest barriers found (gas phase, electronic energies; reactants and products apart; closed-shell steps only; machine-learned potential, ±0.5 kcal/mol)

Reactions of C=CCC#CF.CCSC(Cl)Cl

| product | barrier (kcal/mol) | reaction energy (kcal/mol) | kind |
|---|---|---|---|
| C=CCC1=C(F)C1(Cl)SCC.Cl | 58.3 | -10.8 |  |
| CCSC(Cl)(Cl)C(C)CC#CF | 76.2 | -27.2 | addition |

Reactions of CCC(Cl)(CS)OC

| product | barrier (kcal/mol) | reaction energy (kcal/mol) | kind |
|---|---|---|---|
| C/C=C(/CS)OC.Cl | 33.5 | +20.6 | loss of hydrogen chloride |
| C/C=C(\CS)OC.Cl | 33.8 | +18.7 | loss of hydrogen chloride |
| CC/C(=C/S)OC.Cl | 34.5 | +19.8 | loss of hydrogen chloride |
| CC[C@H](OC)[C@H](S)Cl | 65.3 | +6.2 |  |
| CCC(=O)CS.CCl | 70.6 | +3.3 | loss of chloromethane |
| C=S.CCC(Cl)OC | 88.7 | +27.4 |  |

Reactions of C/C=C/N(S)CC

| product | barrier (kcal/mol) | reaction energy (kcal/mol) | kind |
|---|---|---|---|
| CC/C=[N+](/[S-])CC | 51.8 | -0.5 | [1,4] hydrogen shift |
| C=C.CC/C=N/S | 56.7 | +17.0 | loss of ethylene |
| C=C.CC/C=N\S | 58.9 | +17.5 | loss of ethylene |

Reactions of CC1BCC(F)=C1

| product | barrier (kcal/mol) | reaction energy (kcal/mol) | kind |
|---|---|---|---|
| BC/C(F)=C\C=C | 22.5 | +18.6 |  |
| C=C(F)/C=C\BC | 26.1 | +10.0 |  |
| B/C=C(F)\C=C\C | 35.2 | +14.3 |  |
| B/C=C(F)\C=C/C | 37.9 | +15.8 |  |
| FC1=CCCBC1 | 40.7 | -5.9 |  |